Calculated relative energies of isomers, kcal/mol (gas phase, no zero-point energy; best shapes found; ±0.6 kcal/mol)

CC(=O)/C(=C/Cl)CN < CC1=C(CN)C(Cl)O1 < CC1(Cl)OC=C1CN
0.0, 24.7, 26.2

C[C@H]1[C@@H]2C(=O)N[C@H]1C[C@H]2C < C[C@H]1C[C@H](C)[C@@H](N=C=O)C1 < C=CC[C@H](C)[C@H](C)N=C=O < C=CCC(C)C/C=N/C=O
0.0, 5.1, 22.7, 39.4

O=C=C=C1O[C@H]2CC[C@@H]1CO2 < O=C=C=C1OC=CCC1CO < OC#C[C@@]12O[C@H]3C[C@@H]1[C@@H]2CO3 < OC#C[C@@]12O[C@H]3CC[C@@H]1[C@@H]2O3
0.0, 11.8, 36.1, 38.9

C/C=N/C1NCNC1=O < CC(=C=O)/N=C/NCN < CC1=NC(NCN)C1=O
0.0, 26.5, 29.9

C=C(N=C(C)C)C(=O)F < CC1=NC(C)(C(=O)F)C1 < C=C(C)/N=C(\C)C(=O)F
0.0, 3.6, 3.8

NC1C=C=CCCC1 < C#CCCCCC=N < C=C1CC1CCC=N
0.0, 0.6, 5.8